Addition: 25 computed examples (electronic energies, gas phase; relative to separate molecules; closed-shell steps only)

barrier in kcal/mol
- Br.NC(=O)C1CS1 → N[C@@](O)(Br)[C@H]1CS1: 9 ± 1
- COC(=O)C1CS1.O=CO → CO[C@@](O)(OC=O)[C@H]1CS1: 18 ± 1
- C#[N+][O-].c1ccc(C2CS2)cc1 → [O-]/N=C\[S+]1CC1c1ccccc1: 21 ± 1
- C=C(S)N(C)O.C=C=C=NSS → C=C=C(NSS)SC(=C)N(C)O: 30 ± 2
- C=C(O)NCl.FC1=CNO1 → O=C(C[C@@H]1NO[C@H]1F)NCl: 33 ± 1
- O=[O+][O-].c1ccc(C2CS2)cc1 → OOOc1cccc(C2CS2)c1: 34 ± 2
- C=CN(C)C.O=CC1CS1 → CC(O/C=C1\CS1)N(C)C: 36 ± 1
- O=C(O)C1CS1.c1c[nH]cn1 → O=C(O[C@@H]1CNC=N1)[C@H]1CS1: 36 ± 1
- C#N.Nc1ccc(C2CS2)cc1 → N=C[C@@H]1C=C([C@H]2CS2)C=CC1=N: 40 ± 1
- C/C(F)=C(\F)Br.C=C(Cl)C(O)F → C=C(F)[C@@](F)(Br)[C@@](C)(Cl)[C@@H](O)F: 40 ± 1
- C=P.c1csc(C2CS2)c1 → C=P[C@@H]1C=CS[C@H]1[C@H]1CS1: 40 ± 1
- C=C=CC1SS1.CC(=N)C1=NC1 → CC(=N)C1=CN1C/C=C\C1SS1: 41 ± 1
- CNCCN=N.S=C1COC1=S → N=NCCNCSC1=C(S)OC1: 42 ± 2
- C=[N+](C)[O-].COC1CS1 → CO[C@@H]1S[C@@H]1CN(C)O: 43 ± 1
- CS(=O)(=O)C1CS1.O → CS(=O)(O)(O)C1CS1: 46 ± 1
- Cl.Nc1ccc(C2CS2)cc1 → NC1=CC[C@@](Cl)([C@@H]2CS2)C=C1: 49 ± 1
- C=C(C)C1CS1.c1c[nH]cn1 → CC(C)(C1N=CC=N1)C1CS1: 50 ± 1
- C=C/C=C\OC.OCC1CS1 → C/C=C\[C@@H](OC)[C@]1(CO)CS1: 57 ± 1
- C#N.CS(=O)(=O)C1CS1 → CS(=O)(OC=N)=C1CS1: 59 ± 1
- CC(=O)C1CS1.c1c[nH]cn1 → CC(=O)[C@@]1([C@@H]2C=NCN2)CS1: 62 ± 1
- F.Fc1ccc(C2CS2)cc1 → FC1=CC=C([C@@H]2CS2)C[C@H]1F: 65 ± 1
- NN.c1cc(C2CS2)ccn1 → NN[C@@H]1C=NC=C[C@H]1[C@H]1CS1: 66 ± 1
- C=C/C=C/OC.FC1CS1 → C=C[C@@H](COC)[C@]1(F)CS1: 67 ± 2
- C=CC(=C)C.N#CCC1CS1 → C=C(C)CC[C@@H](C#N)[C@@H]1CS1: 77 ± 1
- C=CC1CS1.NO → C[C@@H](NO)[C@@H]1CS1: 79 ± 1